Isomers, calculated energies in kJ/mol (electronic energies, gas phase; best shapes found)

C[C@@H]1[C@H]2COC(=O)[C@@H]1[C@H]2S < C=CC(S)OC(=O)/C=C/C < C[C@H]1C=C(O)OC[C@H]1C=S < C[C@H]1C=C2OC[C@H]1[C@H](S)O2
0, 32 ± 3, 42 ± 3, 272 ± 3

---

C=CC(=O)/C=C/C(C)F < CCC(=O)C#CC(C)F < C/C=C(/O)C#CC(C)F < C/C=C1/O/C1=C/C(C)F
0, 58 ± 3, 93 ± 3, 161 ± 3

---

C=C(CC)C(=O)C=C=O < C=C(CC)C(O)=C=C=O < C=C(CC)C(=O)C#CO
0, 72 ± 2, 147 ± 2

---

C[C@@H]1[C@@H](S)C[C@](O)(S)[C@@]1(C)Cl < C[C@H](S)[C@@H](C)[C@](C)(Cl)C(=O)S < C[C@H](S)[C@@H](C)[C@](C)(Cl)C(O)=S
0, 25 ± 3, 44 ± 3

---

C[C@]12NN(CS1)S[C@@H]2N < C=C1SN(CN)SC1N < CC1(C=N)SCN(N)S1 < C=C1SCN(N)SC1N < C=C(S/C=N\N)C(N)S < C=CSCN(N)SC=N < C=C(SCN=[NH2+])C(N)[S-]
0, 11 ± 3, 37 ± 3, 56 ± 3, 60 ± 3, 128 ± 3, 267 ± 9

---

C=CS/C=N/C(=O)F < FC1=NC(C=S)CO1 < FC1=N[C@H]2S[C@@H]2CO1 < FC1=[O+]CC([S-])C=N1
0, 38 ± 2, 182 ± 2, 209 ± 9